Easiest reactions found, calculated (gas phase, electronic energies; machine-learned potential, ±2 kJ/mol)

{"reactant": "C=NC(=C)C1=CC1", "reactions_kj_mol": [{"product": "C1=C(C2=NCC2)C1", "reaction_energy": 14, "barrier": 164, "type": "ring closure (ring of 4)"}, {"product": "C#[N+][C-](C)C1=CC1", "reaction_energy": 101, "barrier": 241, "type": "[1,4] hydrogen shift"}, {"product": "C=C1N(C)C12C=C2", "reaction_energy": 139, "barrier": 264}]}